Computed reactions and their energies (electronic energies, gas phase; reactants and products apart; closed-shell steps only; from a machine-learned potential)

# CC(C)NC#CCF
1. C=CC.N=C=CCF; ΔE = 35 ± 2 kJ/mol
2. C=C=C(F)NC(C)C; ΔE = -10 ± 2 kJ/mol
3. C=C=C=NC(C)C.F; ΔE = 48 ± 3 kJ/mol
4. C=CC.NC#CCF; ΔE = 89 ± 2 kJ/mol

# OC1=CCOC=N1
1. C=C/C(O)=N\C=O; ΔE = -18 ± 2 kJ/mol
2. [O-]C1=CCOC=[NH+]1; ΔE = 72 ± 2 kJ/mol
3. OC1=NCOC=C1; ΔE = -20 ± 2 kJ/mol
4. O[C@]12C=CO[C@H]1N2; ΔE = 99 ± 2 kJ/mol
5. OC1=N[C@H]2O[C@H]2C1; ΔE = 23 ± 2 kJ/mol

# CC1(C=S)OCN(S)O1
1. C[C@]12OCN(O1)S[C@H]2S; ΔE = -87 ± 3 kJ/mol
2. CC(O)(C=S)OCN=S; ΔE = -53 ± 9 kJ/mol
3. C=S.CC(=O)OCN=S; ΔE = -44 ± 9 kJ/mol

# C#CO/C(C)=C(/C)[SiH]1CC1
1. C=C=C(C)[SiH]1CC1.C=C=O; ΔE = -27 ± 3 kJ/mol
2. C/C(C=C=O)=C(\C)[SiH]1CC1; ΔE = -172 ± 3 kJ/mol
3. C=C1OC1(C)C(=C)[SiH]1CC1; ΔE = -57 ± 3 kJ/mol
4. C#CO.C=C=C(C)[SiH]1CC1; ΔE = 113 ± 3 kJ/mol

# CC12COC(=C1N)ON2
1. C[C@]12COC(=O)[C@@]1(N)N2; ΔE = -510 ± 9 kJ/mol

# CC(=S)C(=O)/C(O)=C\N
1. CC(=S)/C(O)=C(\O)C=N; ΔE = -13 ± 3 kJ/mol
2. CC([S-])C(=O)C(=O)C=[NH2+]; ΔE = 129 ± 9 kJ/mol

# COC(C)(O)Cl.O=C1[C@H]2C[C@@]12F
1. COC(C)=O.OC1=C(F)CC1Cl; ΔE = -160 ± 4 kJ/mol

# C[C@H](O)[C@H](N)C#CCF
1. CC=O.NC=C=CCF; ΔE = 59 ± 3 kJ/mol
2. C[C@H](O)[C@H]([NH3+])C#C[CH-]F; ΔE = 215 ± 3 kJ/mol
3. C=CO.NC=C=CCF; ΔE = 98 ± 3 kJ/mol
4. C=C=C(F)[C@@H](N)[C@H](C)O; ΔE = 1 ± 3 kJ/mol
5. C/C=C(\N)C#CCF.O; ΔE = 38 ± 3 kJ/mol
6. NC1=C[C@@H](CF)C[C@@H]1O; ΔE = -148 ± 3 kJ/mol
7. C[C@@H]1O[C@@H](CF)[C-]2[NH2+][C@H]21; ΔE = 128 ± 3 kJ/mol
8. C[C@@H]1O/C(=C/CF)[C@H]1N; ΔE = -42 ± 3 kJ/mol
9. C[C@H](O)[C@@H]1N/C1=C/CF; ΔE = 24 ± 3 kJ/mol

# NCN[C@H]([SiH3])[C@@H](N)N(O)CN
1. C=N[C@H]([SiH3])[C@@H](N)N(O)CN.N; ΔE = 48 ± 3 kJ/mol
2. N/C=N/[C@H](N)[C@@H]([SiH3])NCN.O; ΔE = -140 ± 3 kJ/mol

# C=COC(C)(C)CBr
1. C=C(C)CBr.CC=O; ΔE = 26 ± 2 kJ/mol
2. CC(C)=CBr.CC=O; ΔE = 25 ± 2 kJ/mol
3. C=COCC(C)(C)Br; ΔE = -11 ± 2 kJ/mol
4. C=C(C)C.O=CCBr; ΔE = 39 ± 2 kJ/mol
5. C=CO.CC(C)=CBr; ΔE = 64 ± 2 kJ/mol
6. Br.CC1(C)CC=CO1; ΔE = -6 ± 2 kJ/mol
7. C#C.CC(C)(O)CBr; ΔE = 121 ± 2 kJ/mol

# C=C(C)C1C=C1.CC1N=C(F)S1
1. C=C(C)[C@H]1C[C@@H]1[C@@]1(F)N=C(C)S1; ΔE = -227 ± 4 kJ/mol

# C=C(C(C)C)C(C)Cl
1. C=CC(=C)C(C)C.Cl; ΔE = 72 ± 2 kJ/mol
2. CC(C)[C@]1(Cl)C[C@@H]1C; ΔE = 26 ± 2 kJ/mol
3. C#CC(C)Cl.CCC; ΔE = 165 ± 2 kJ/mol
4. C#CC(C)C.CCCl; ΔE = 152 ± 2 kJ/mol